Calculated reaction path (gas phase, no zero-point energy; from a machine-learned potential, ±1.5 kJ/mol)

C=C/C=C/C#N.[BH4-] → B.C/C=C/[CH-]C#N (hydrogen transfer between molecules)

16
reactant, positions in Å
C 0.508 -0.106 0.138
C -0.717 0.295 -0.234
C -1.190 1.640 -0.016
C -2.419 2.075 -0.363
C -2.848 3.411 -0.120
N -3.214 4.495 0.072
H 0.882 -1.113 -0.012
H 1.183 0.593 0.618
H -1.395 -0.400 -0.715
H -0.506 2.332 0.462
H -3.132 1.413 -0.837
B 2.509 -2.824 0.152
H 1.425 -3.144 -0.346
H 2.312 -2.408 1.297
H 3.004 -1.917 -0.521
H 3.260 -3.794 0.177

16
transition state, 40 kJ/mol above the reactant
C 0.082 -0.796 0.866
C -0.911 -0.157 0.140
C -0.965 1.244 0.014
C -1.881 1.955 -0.715
C -1.899 3.369 -0.734
N -1.939 4.533 -0.762
H -0.037 -1.831 1.148
H 0.687 -0.209 1.546
H -1.618 -0.752 -0.425
H -0.218 1.812 0.563
H -2.642 1.449 -1.293
B 2.259 -2.066 -0.128
H 1.707 -2.949 -0.757
H 2.558 -2.394 1.006
H 1.335 -1.161 0.020
H 3.148 -1.498 -0.734

16
product, 26 kJ/mol relative to the reactant
C 0.185 -0.894 0.763
C -0.878 -0.206 0.041
C -0.926 1.169 -0.058
C -1.841 1.955 -0.760
C -1.811 3.356 -0.708
N -1.800 4.526 -0.676
H -0.094 -1.837 1.226
H 0.710 -0.264 1.476
H -1.595 -0.808 -0.507
H -0.163 1.715 0.495
H -2.621 1.499 -1.355
B 2.250 -2.038 -0.032
H 1.780 -2.959 -0.640
H 2.526 -2.219 1.120
H 1.047 -1.214 0.008
H 2.896 -1.234 -0.643

Bond lengths, start to saddle to product (Å; atoms in order): B12–H15 1.23, 1.30, 1.46; C1–H15 3.15, 1.55, 1.19


C=C/C=C\C(C)=O → CC1=CC=CCO1 (ring closure (ring of 6))

15
reactant, positions in Å
C 0.212 -1.958 1.554
C 0.887 -0.818 1.748
C 0.569 0.527 1.273
C -0.061 0.978 0.170
C -0.630 0.211 -0.960
C -0.676 0.954 -2.273
O -1.050 -0.927 -0.869
H -0.689 -1.995 0.966
H 0.575 -2.869 2.006
H 1.764 -0.853 2.385
H 0.980 1.307 1.904
H -0.083 2.053 0.033
H -1.347 1.810 -2.181
H 0.310 1.343 -2.527
H -1.032 0.293 -3.055

15
transition state, 76 kJ/mol above the reactant
C -0.072 -1.590 1.206
C 0.816 -0.650 1.708
C 0.512 0.679 1.414
C -0.313 0.987 0.333
C -0.400 0.078 -0.765
C -0.467 0.672 -2.147
O -0.282 -1.173 -0.696
H -1.126 -1.357 1.252
H 0.182 -2.640 1.170
H 1.763 -0.932 2.142
H 1.030 1.489 1.916
H -0.504 2.025 0.102
H -1.026 1.606 -2.134
H 0.544 0.888 -2.494
H -0.930 -0.028 -2.836

15
product, -26 kJ/mol relative to the reactant
C 0.114 -1.524 0.761
C 0.767 -0.579 1.722
C 0.576 0.730 1.506
C -0.126 1.144 0.302
C -0.246 0.267 -0.712
C -0.692 0.578 -2.096
O 0.161 -1.026 -0.582
H -0.939 -1.677 1.026
H 0.609 -2.490 0.727
H 1.341 -0.960 2.553
H 0.988 1.478 2.167
H -0.436 2.166 0.156
H -0.943 1.631 -2.189
H 0.109 0.341 -2.796
H -1.557 -0.025 -2.369

Bond lengths, start to saddle to product (Å; atoms in order): C1–O7 2.92, 1.96, 1.43


CC/C=C/C=C\CCO → C=CC/C=C/CC.C=O (loss of formaldehyde)

23
reactant, positions in Å
C -2.019 0.462 0.076
C -0.817 -0.120 0.186
C -0.334 -0.679 1.439
C 0.854 -1.273 1.638
C -2.592 1.072 -1.165
C -1.688 1.016 -2.386
C 1.942 -1.440 0.622
C 2.977 -0.323 0.740
O 2.422 0.944 0.444
H -2.648 0.506 0.962
H -0.163 -0.166 -0.675
H -1.015 -0.604 2.281
H 1.078 -1.625 2.640
H -2.852 2.112 -0.948
H -3.543 0.579 -1.384
H -0.752 1.544 -2.206
H -1.449 -0.012 -2.653
H -2.177 1.479 -3.242
H 1.543 -1.438 -0.391
H 2.444 -2.397 0.777
H 3.779 -0.476 0.020
H 3.416 -0.330 1.742
H 1.646 1.054 1.001

23
transition state, 213 kJ/mol above the reactant
C -1.862 0.625 -0.026
C -0.644 0.094 0.104
C -0.052 -0.257 1.417
C 0.816 -1.372 1.568
C -2.511 1.029 -1.316
C -1.664 0.808 -2.559
C 1.795 -1.667 0.638
C 2.917 -0.053 1.022
O 2.184 0.986 1.160
H -2.450 0.791 0.872
H -0.032 -0.065 -0.775
H -0.713 -0.071 2.257
H 0.943 -1.762 2.572
H -2.787 2.084 -1.246
H -3.455 0.488 -1.415
H -0.733 1.374 -2.506
H -1.411 -0.245 -2.683
H -2.201 1.130 -3.449
H 1.611 -1.455 -0.406
H 2.477 -2.484 0.830
H 3.443 -0.184 0.074
H 3.445 -0.446 1.895
H 0.937 0.542 1.487

23
product, 94 kJ/mol relative to the reactant
C -1.780 0.491 -0.039
C -0.503 0.371 0.322
C -0.056 -0.016 1.697
C 0.651 -1.340 1.776
C -2.277 0.897 -1.395
C -1.193 1.150 -2.429
C 0.785 -2.209 0.774
C 3.212 0.026 0.427
O 2.811 1.162 0.483
H -2.546 0.289 0.704
H 0.284 0.572 -0.395
H -0.912 -0.033 2.378
H 1.076 -1.587 2.744
H -2.891 1.796 -1.281
H -2.961 0.126 -1.760
H -0.518 1.943 -2.110
H -0.598 0.254 -2.601
H -1.634 1.446 -3.380
H 0.363 -2.012 -0.202
H 1.305 -3.147 0.917
H 3.128 -0.575 -0.490
H 3.683 -0.465 1.292
H 0.623 0.751 2.082

Changing bonds at start, saddle and product (Å; atoms numbered as listed): C7–C8 1.53, 2.00, 3.32; O9–H23 0.96, 1.36, 2.74; C3–H23 2.67, 1.27, 1.09